Computed reactions and their energies (gas phase, electronic energies; products apart)

**C=CCC=C=CCO**
* C#CC(CO)CC=C, reaction energy 0 ± 1 kJ/mol
* C[C@H]1C[C@H]1C#CCO, reaction energy +15 ± 1 kJ/mol
* C#CCCC=C.C=O, reaction energy +84 ± 1 kJ/mol
* C#C.C=C/C=C\CO, reaction energy +107 ± 1 kJ/mol
* C=CC#CCC=C.O, reaction energy +35 ± 1 kJ/mol
* OCC1C=CC=CC1, reaction energy -149 ± 1 kJ/mol
* C=C=CCC=C.C=O, reaction energy +82 ± 1 kJ/mol


**[BH3-][NH+]1CC1C(=C)C**
* BNCC=C(C)C, reaction energy -184 ± 2 kJ/mol
* [BH3-]/[NH+]=C/CC(=C)C, reaction energy -61 ± 2 kJ/mol
* BNC(C)C(=C)C, reaction energy -188 ± 2 kJ/mol
* [BH3-][NH+]1C=C(C)CC1, reaction energy -100 ± 2 kJ/mol


**CC(=O)O/N=C/C(F)(F)F**
* CC(=O)O.N#CC(F)(F)F, reaction energy -108 ± 3 kJ/mol
* C=C=O.[O-]/[NH+]=C/C(F)(F)F, reaction energy +181 ± 3 kJ/mol
* C=C=O.O/N=C/C(F)(F)F, reaction energy +135 ± 3 kJ/mol